Calculated start, saddle point and product (gas phase, electronic energies; from a machine-learned potential, ±0.03 eV)

C=C(OCO)C(C)([SiH3])CC → C=O.CCC(C)([SiH3])C(C)=O (loss of formaldehyde)

Reactant (Å):
C 1.16 -1.10 -0.87
C 0.69 -0.02 -0.23
O 1.45 1.03 0.18
C 2.83 0.99 -0.14
O 3.07 1.26 -1.48
C -0.78 0.24 0.05
C -0.97 1.26 1.18
Si -1.51 0.96 -1.54
C -1.54 -1.06 0.38
C -1.08 -1.75 1.66
H 2.20 -1.26 -1.08
H 0.48 -1.88 -1.16
H 3.28 1.79 0.43
H 3.24 0.03 0.17
H 2.70 0.55 -2.01
H -0.43 0.97 2.08
H -2.03 1.34 1.42
H -0.61 2.25 0.90
H -2.87 1.47 -1.26
H -1.59 -0.10 -2.57
H -0.67 2.07 -2.03
H -2.60 -0.81 0.47
H -1.47 -1.76 -0.46
H -0.02 -1.99 1.61
H -1.63 -2.68 1.81
H -1.25 -1.13 2.53

Transition state (Å), 1.32 eV above it:
C 1.19 -0.89 -1.16
C 0.72 -0.04 -0.14
O 1.55 0.62 0.58
C 3.01 0.96 -0.22
O 2.80 1.03 -1.49
C -0.74 0.26 0.06
C -0.96 1.34 1.12
Si -1.47 0.91 -1.57
C -1.49 -1.05 0.42
C -1.04 -1.66 1.75
H 2.05 -1.50 -0.90
H 0.46 -1.39 -1.78
H 3.18 1.90 0.29
H 3.60 0.12 0.17
H 1.96 0.06 -1.68
H -0.49 1.07 2.06
H -2.03 1.48 1.29
H -0.53 2.29 0.81
H -2.85 1.34 -1.28
H -1.50 -0.15 -2.59
H -0.67 2.06 -2.06
H -2.56 -0.83 0.47
H -1.35 -1.78 -0.38
H 0.03 -1.86 1.74
H -1.55 -2.60 1.93
H -1.25 -1.00 2.59

Product (Å), at -0.14 eV:
C 1.24 -1.37 -0.69
C 0.82 -0.24 0.22
O 1.65 0.33 0.90
C 2.98 1.78 -1.13
O 2.55 1.25 -2.13
C -0.63 0.21 0.22
C -0.86 1.23 1.34
Si -0.99 1.09 -1.42
C -1.61 -0.98 0.35
C -1.36 -1.85 1.57
H 2.10 -1.87 -0.25
H 0.44 -2.09 -0.88
H 2.40 2.54 -0.59
H 3.96 1.52 -0.72
H 1.55 -0.93 -1.64
H -0.61 0.81 2.32
H -1.90 1.55 1.35
H -0.23 2.11 1.21
H -2.41 1.47 -1.38
H -0.75 0.20 -2.57
H -0.16 2.31 -1.53
H -2.62 -0.57 0.39
H -1.57 -1.60 -0.55
H -0.37 -2.30 1.55
H -2.09 -2.66 1.62
H -1.44 -1.28 2.49

Bond lengths, start to saddle to product (Å; atoms in order): O3–C4 1.41, 1.70, 2.82; O5–H15 0.96, 1.30, 2.45; C1–H15 2.53, 1.32, 1.09